Isomers, calculated energies in kcal/mol (gas phase, electronic energies; best shapes found)

C=C(CO)C(C)(C)Br  0.0
CC(C)(Br)C1(O)CC1  1.7 ± 0.6
C=C(CO)C(C)CBr  2.8 ± 0.6
CC(C)(Br)C1(C)CO1  6.2 ± 0.6

---

C=CC(C)(F)CC  0.0
C[C@@H]1CC[C@]1(C)F  1.1 ± 0.5
C=C(F)CCCC  2.2 ± 0.5

---

OC(=S)C1=NOC1  0.0
O=N/C(C=S)=C\O  6.7 ± 0.5
O=NC(=C=S)CO  16.8 ± 0.5
OCON=C=C=S  27.6 ± 0.5
O/C=C(\C#[S+])[N-]O  41.3 ± 2.1

---

CC1NC(=O)CO1  0.0
CC1N=C(O)CO1  8.5 ± 0.5
COC(C)N=C=O  10.1 ± 0.5
C/C=N/C(O)C=O  22.1 ± 0.5
C=C/N=C(/O)CO  25.4 ± 0.5